Calculated reactions, lowest barriers found (electronic energies, gas phase; products apart; machine-learned potential, ±2 kJ/mol)

CCC(CF)NCO

| product | barrier (kJ/mol) | reaction energy (kJ/mol) | kind |
|---|---|---|---|
| C=O.CCC(N)CF | 170 | 68 | loss of formaldehyde |
| CCC(F)CNCO | 278 | -6 |  |
| C/C=C/CF.NCO | 339 | 75 |  |
| CC(CCF)NCO | 490 | -1 |  |